Computed reactant, transition state and product (gas phase, no zero-point energy; from a machine-learned potential, ±0.6 kcal/mol)

CC(O)(Br)C(Cl)=C=NP → Br.CC(=O)C(Cl)=C=NP (loss of hydrogen bromide)

15
reactant, positions in Å
C 0.64 -0.66 2.20
C 0.66 -0.03 0.82
O -0.01 1.18 0.77
Br 2.61 0.30 0.38
C 0.09 -0.88 -0.25
Cl 0.62 -2.51 -0.40
C -0.80 -0.41 -1.11
N -1.66 0.01 -1.85
P -1.41 0.69 -3.43
H 1.10 0.02 2.92
H 1.19 -1.60 2.20
H -0.40 -0.84 2.47
H 0.38 1.77 1.42
H -2.21 1.83 -3.21
H -0.20 1.37 -3.20

15
transition state, 10.1 kcal/mol above the reactant
C 0.77 -0.78 2.12
C -0.04 -0.23 1.00
O -0.61 0.97 1.12
Br 2.00 0.84 -0.33
C -0.61 -1.05 0.02
Cl -0.35 -2.75 -0.05
C -1.01 -0.40 -1.11
N -1.28 0.23 -2.07
P -0.46 0.96 -3.42
H 1.32 0.02 2.60
H 1.46 -1.53 1.76
H 0.08 -1.24 2.83
H 0.09 1.60 1.35
H -1.30 2.09 -3.45
H 0.56 1.55 -2.64

15
product, -3.5 kcal/mol relative to the reactant
C 0.31 -1.15 2.51
C 0.07 -0.30 1.29
O 0.21 0.92 1.32
Br 2.11 2.26 -0.84
C -0.35 -0.97 0.07
Cl -0.47 -2.70 -0.03
C -0.71 -0.26 -1.01
N -1.14 0.34 -1.94
P -0.62 0.88 -3.50
H 0.58 -0.50 3.33
H 1.12 -1.86 2.31
H -0.58 -1.73 2.75
H 1.15 1.74 0.11
H -1.53 1.94 -3.58
H 0.46 1.68 -3.07

Changing bonds at start, saddle and product (Å; atoms numbered as listed): C2–Br4 2.02, 2.66, 3.91; O3–H13 0.96, 0.97, 1.74; Br4–H13 2.86, 2.66, 1.45